Calculated reaction energies (gas phase, no zero-point energy; reactants and products apart; closed-shell steps only; machine-learned potential, ±3 kJ/mol)

**N#C[C@]1(O)C[C@]1(N)CCl**

| product | reaction energy (kJ/mol) | kind |
|---|---|---|
| N=C=C(O)C/C(N)=C/Cl | 75 |  |
| N=C=C(O)C/C(N)=C\Cl | 91 |  |
| CC(O)(C#N)/C(N)=C/Cl | -46 |  |
| N#CC1=CC1(N)CCl.O | 151 | loss of water |
| N=C1O[C@]12C[C@]2(N)CCl | 160 |  |

---

**NCCC1=CCC(O)C1**

| product | reaction energy (kJ/mol) | kind |
|---|---|---|
| NCCC1=CCC=C1.O | 38 | loss of water |
| C=C(CCN)CCC=O | 36 |  |
| NCC[C@]12CC[C@H](C1)O2 | 67 |  |
| C/C=C(\CC=O)CCN | 36 |  |
| C/C(=C\CC=O)CCN | 35 |  |
| O[C@H]1CC[C@@]2(CCN2)C1 | 40 |  |

---

**NC[C@H]1NC[C@H]2C[C@]21Cl**

| product | reaction energy (kJ/mol) | kind |
|---|---|---|
| [NH3+]C[C-]1NC[C@H]2C[C@@]12Cl | 290 | [1,3] hydrogen shift |
| N[CH-][C@H]1[NH2+]C[C@H]2C[C@]21Cl | 297 | [1,3] hydrogen shift |
| NC/C=N\C[C@H]1C[C@@H]1Cl | 82 |  |
| C=NC(CN)C1(Cl)CC1 | 69 |  |

---

**C=C(C)NC=N.ClCOc1cnn[nH]1**

| product | reaction energy (kJ/mol) | kind |
|---|---|---|
| C/C(CC1(OCCl)CN=NN1)=N\C=N | -8 | addition |